Easiest reactions found, calculated (gas phase, electronic energies; closed-shell steps only)

{
 "reactant": "O=C(CC1CO1)OCCc1ccccc1",
 "reactions_kcal_mol": [
  {
   "product": "O=C(/C=C/CO)OCCc1ccccc1",
   "barrier": 56,
   "reaction_energy": -12,
   "error": 1
  },
  {
   "product": "CC(=O)CC(=O)OCCc1ccccc1",
   "barrier": 61,
   "reaction_energy": -28,
   "error": 2
  }
 ]
}